Isomers by computed energy, kcal/mol (gas phase, electronic energies; best shapes found; from a machine-learned potential, ±0.7 kcal/mol)

CC1=CC(CCl)C=C(C)C1 < CC1=C[C@@H]2C[C@](C)(C1)[C@@H]2Cl < CC#CC(C=C(C)C)CCl
0.0, 6.4, 35.7